Retro-[4+2] cycloaddition, calculated reaction energy (electronic energies, gas phase; products apart; closed-shell steps only; ±0.7 kcal/mol)

(reaction energy; kcal/mol)
C1=C2OCNC1CO2 | C=N.O=C1C=CCO1 | -53.2
CN1OC(=N)SC(O)=C1[SiH3] | C/N=C(\[SiH3])C(O)=S.N=C=O | -33.9
CC(C#N)C1=C(O)OCON1 | C=O.CC(C#N)C(=N)C(=O)O | -35.9
CN1OC(=N)SC(O)=C1[SiH3] | C/N=C(/[SiH3])C(O)=S.N=C=O | -36.1
CC1=C=CC2CN2C1 | C#CC(=C)C.C1=NC1 | 26.4
CC1([SiH3])CN=CCS1 | C=CN=C.CC([SiH3])=S | 39.9
OC1=CNCNC1 | C=C(O)C=N.C=N | 19.7
C=C[C@H]1CCN=N[C@H]1C | C=CC=C.C=N/N=C/C | 26.1
CC1=C(N)NCCC1C | C/C=C(\C)C(=N)N.C=C | 30.0
FC1(F)NCC2N=C21 | C=N.FC(F)=C1C=N1 | 41.7
C=CCC1=CCCC(=N)S1 | C=C=N.C=CCC(=S)C=C | 52.0
C=C1OC=CN(C)C1Cl | C/N=C/C=O.C=C=CCl | 41.0